Lowest calculated barriers found (gas phase, electronic energies; products apart; from a machine-learned potential)

reactant: NCC(N)N(O)C=O
product: N[C@@H]1CN[C@@H](O)N1O
barrier: 40 ± 1 kcal/mol
reaction energy: +5 ± 1 kcal/mol

reactant: NCC(N)N(O)C=O
product: NC[C@@H]1N[C@@H](O)N1O
barrier: 70 ± 1 kcal/mol
reaction energy: +25 ± 1 kcal/mol

reactant: NCC(N)N(O)C=O
product: NC/C(N)=N\C=O.O
barrier: 73 ± 1 kcal/mol
reaction energy: -32 ± 1 kcal/mol

reactant: NCC(N)N(O)C=O
product: NCC(N)N=C=O.O
barrier: 79 ± 2 kcal/mol
reaction energy: -32 ± 1 kcal/mol

reactant: NCC(N)N(O)C=O
product: NCC(N)(O)NC=O
barrier: 82 ± 1 kcal/mol
reaction energy: -47 ± 1 kcal/mol